Computed reactions and barriers (electronic energies, gas phase; relative to the pair in contact; products in contact; closed-shell steps only; machine-learned potential)

C=[N+]([O-])[O-:3].S=C=[N:2][CH2:1]c1ccncc1 → C=[N+]([O-])[O:3][CH2:1]c1ccncc1.[S-]C#[N:2] (substitution at carbon): broken C1–N2; formed C1–O3; barrier 23.3 ± 1.0 kcal/mol, ΔE = -7.0 ± 1.0 kcal/mol

CC(=O)N/C=C/[N:1](C)[CH3:2].[O-][N+]([O-])=[CH2:3] → CC(=O)N/C=C/[N:1](C)[CH2:3][N+](=O)[O-].[CH3-:2] (substitution at nitrogen): broken N1–C2; formed N1–C3; barrier 88.6 ± 2.2 kcal/mol, ΔE = 72.6 ± 2.2 kcal/mol

N#C[CH2:1]CC(=O)F.[O-][N+]([O-])=[CH2:2] → N#C[CH-:1]CC(=O)F.O=[N+]([O-])[CH3:2] (hydrogen transfer between molecules): broken C1–H3; formed H3–C2; barrier 24.0 ± 0.8 kcal/mol, ΔE = 17.7 ± 0.8 kcal/mol

C=[N+]([O-])[O-:3].N#[C:2][CH2:1]CC(=O)F → C=[N+]([O-])[O:3][CH2:1]CC(=O)F.N#[C-:2] (substitution at carbon): broken C1–C2; formed C1–O3; barrier 54.0 ± 0.8 kcal/mol, ΔE = 32.3 ± 0.8 kcal/mol

C=[N+]([O-])[O-:4].N#CC[CH2:1][C:2](=O)[F:3] → C=[N+]([O-])[O:4][CH2:1]CC#N.[F-:3].[O+]#[C-:2] (loss of fluoride): broken C1–C2, C2–F3; formed C1–O4; barrier 63.5 ± 0.8 kcal/mol, ΔE = 33.2 ± 0.8 kcal/mol

C=[N+]([O-])[O-:4].N#C[CH2:3][CH2:1][C:2](=O)F → C=[N+]([O-])[O:4][CH2:1][C:2]([O-])(F)[CH2:3]C#N (two become one): broken C1–C3; formed C1–O4, C2–C3; barrier 87.5 ± 0.8 kcal/mol, ΔE = 23.9 ± 0.8 kcal/mol

C=[N+]([O-])[O-:3].OB(O)[CH2:1][Cl:2] → C=[N+]([O-])[O:3][CH2:1]B(O)O.[Cl-:2] (substitution at carbon): broken C1–Cl2; formed C1–O3; barrier 18.8 ± 0.7 kcal/mol, ΔE = -5.1 ± 0.7 kcal/mol

C=[N+:2]([O-])[O-:3].OB(CCl)[OH:1] → C=[N:2][O-].OB(CCl)[O:1][OH:3] (exchange): broken O1–H4, N2–O3; formed O1–O3, H4–O3; barrier 69.5 ± 0.7 kcal/mol, ΔE = 50.0 ± 0.7 kcal/mol